Computed activation energies (gas phase, electronic energies; relative to separate molecules; closed-shell steps only; machine-learned potential)

reactant: CC(C(=O)[OH:1])[P:2](C)C
product: CC1C(=O)[O:1][PH:2]1(C)C
bonds: broken O1–H3; formed O1–P2, P2–H3
barrier: 31 ± 1 kcal/mol

reactant: C[CH:1](C(O)=[O:2])[P:3](C)[CH3:4]
product: C[CH:1]=C(O)[OH:2].C[P:3]=[CH2:4]
bonds: broken C1–P3, C4–H5; formed O2–H5
barrier: 55 ± 1 kcal/mol

reactant: C[CH:1](C(O)=[O:2])[P:3](C)C
product: C/[CH:1]=C(/O)[O:2][P:3](C)C
bonds: broken C1–P3; formed O2–P3
barrier: 66 ± 1 kcal/mol

reactant: CP(C)[CH:1](C)[C:2](=O)[OH:3]
product: CP(C)[C:1](C)=[C:2]=O.[OH2:3]
bonds: broken C1–H4, C2–O3; formed O3–H4
barrier: 81 ± 1 kcal/mol

reactant: CC/C(C)=C/C1=[C:1](N)[CH2:2]1
product: CC/C(C)=C/C([C:1]N)=[CH2:2]
bonds: broken C1–C2
barrier: 38 ± 1 kcal/mol

reactant: CC/C(=C/[C:2]1=C(N)[CH2:3]1)[CH3:1]
product: CCC(C=[C:2]=C(N)[CH3:3])=[CH2:1]
bonds: broken C1–H4, C2–C3; formed C3–H4
barrier: 46 ± 1 kcal/mol

reactant: CC/C(C)=C/C1=[C:1]([NH2:2])[CH2:3]1
product: CC/C(C)=C/C(=[C:1]=[NH:2])[CH3:3]
bonds: broken C1–C3, N2–H4; formed C3–H4
barrier: 74 ± 1 kcal/mol

reactant: CB1C[CH2:1]N1C.NC/[CH:2]=[CH:3]/ON
product: CB1C[C@@H:1]([C@H:3](ON)[CH2:2]CN)N1C
bonds: broken C1–H4; formed C1–C3, H4–C2
barrier: 90 ± 1 kcal/mol

reactant: CC[C@@H](C)[C@@H:1](OC)[CH2:2][F:3]
product: CCC(C)[C:1](OC)=[CH2:2].[FH:3]
bonds: broken C1–H4, C2–F3; formed F3–H4
barrier: 65 ± 1 kcal/mol

reactant: CO[C@H:2]([C@H](C)[CH2:1]C)[CH2:3]F
product: CO[CH:2]1[C@H](C)[C@H:1]1C.F[CH3:3]
bonds: broken C1–H4, C2–C3; formed C1–C2, C3–H4
barrier: 106 ± 2 kcal/mol

reactant: C[C@H](C[CH3:1])[C@H](CF)[O:2][CH3:3]
product: C[C@H](C[CH2:1][CH3:3])[C@H](CF)[OH:2]
bonds: broken C1–H4, O2–C3; formed C1–C3, O2–H4
barrier: 107 ± 1 kcal/mol

reactant: CO[C@@H](CF)[C@H:3](C)[CH2:2][CH3:1]
product: COC(CF)[CH2:3]C.[CH2:1]=[CH2:2]
bonds: broken C1–H4, C2–C3; formed C3–H4
barrier: 135 ± 2 kcal/mol